Lowest calculated barriers found (electronic energies, gas phase; products apart)

reaction, reaction energy, barrier (kcal/mol)
C=C(C)C(=C)CC(C)(Br)OC>>COC(C)(Br)CC1=C(C)CC1,+6 ± 1,43 ± 1
CCNC(N)CO>>CCN.N=CCO,+17 ± 1,53 ± 1
CCNC(N)CO>>CC/N=C/CO.N,+11 ± 1,57 ± 1
CCNC(N)CO>>CCN/C=C\O.N,+14 ± 1,71 ± 1
CC(C)=C1C=NC(C)=C2NC12>>CC1=[N+]=CC(=C(C)C)C=C1[NH-],-19 ± 2,10 ± 1
CC(C)=C1C=NC(C)=C2NC12>>C=C(C)c1cnc(C)c(N)c1,-73 ± 1,46 ± 1
CC(C)=C1C=NC(C)=C2NC12>>CC(C)=C1C=N[C@]2(C)[C@@H]3[C@H]1N32,-16 ± 1,54 ± 1
CC(C)=C1C=NC(C)=C2NC12>>CC1=NCC(=C(C)C)C2=C1N2,+22 ± 1,70 ± 1